Ring opening, calculated (electronic energies, gas phase; closed-shell steps only; from a machine-learned potential)

(barrier, reaction energy; kcal/mol)
CC12NC=C(S1)C(S)=CS2>>Cc1[nH+]cc(/C(S)=C\[S-])s1  7.9 ± 0.7  -24.2 ± 0.7
CCC1(C)NN=C(O)O1>>CC/C(C)=[NH+]/N=C(\[O-])O  14.8 ± 0.6  -6.2 ± 0.7
OC1C=C(CCl)C1>>C=C(/C=C/O)CCl  27.3 ± 0.5  -11.5 ± 0.5
S=C=C1N[C@H]([C@@H](S)Cl)O1>>[O-]C(=C=S)/[NH+]=C/C(S)Cl  32.0 ± 2.1  -2.5 ± 2.1
C=C(C1CO1)C(F)(F)F>>C=[O+][CH-]C(=C)C(F)(F)F  56.3 ± 0.7  39.2 ± 0.6
C=C(COC)C1CO1>>C=[O+][CH-]C(=C)COC  57.3 ± 2.0  39.6 ± 0.3